Isomers by computed energy, kcal/mol (gas phase, electronic energies; best shapes found)

CC(C)C(=N)C(=O)SC#CF  0
CC(C)=C(N)C(=O)SC#CF  1 ± 1
CC1(C)C(F)=C=[S+]C([O-])=C1N  5 ± 2
C=C(C)C(N)(C=O)SC#CF  14 ± 1
CC1(C)C(=N)C1(O)SC#CF  39 ± 1